Isomers, calculated energies in kcal/mol (electronic energies, gas phase; best shapes found; machine-learned potential)

CC1(C)C(=N)OCC1N  0.0
CC(C)C(N)COC#N  21.0 ± 0.6
CC1(C)N[C]OCC1N  35.1 ± 0.6
CC(C)C1CO[C]NN1  59.9 ± 0.6

C=CC(=O)CC  0.0
C=CCC(C)=O  1.3 ± 0.2
CC1C=CCO1  6.6 ± 0.2
C=CC(O)C=C  19.1 ± 0.2
C=CO/C=C\C  21.7 ± 0.3
C=C[C@H]1O[C@H]1C  25.6 ± 0.2
C=C=CC(C)O  26.8 ± 0.2
C=C[CH-]/[O+]=C/C  63.5 ± 0.3

CC(=O)NCC(=O)O  0.0
CC(=O)NC(O)C=O  20.5 ± 0.6
CC(=O)OC(O)C=N  27.1 ± 0.6
C/C(O)=N/C(O)C=O  31.5 ± 0.6
CC(=O)/N=C/C(O)O  34.0 ± 0.6
CC(=O)N[C@H]1O[C@H]1O  38.9 ± 0.6
C/C(O)=N\[C@H]1O[C@H]1O  48.9 ± 0.6
C=C(O)N[C@H]1O[C@H]1O  62.6 ± 0.6

C=C(CC)CP(C)C  0.0
CCC/C=C/P(C)C  1.1 ± 0.6
C[C@H]1C[C@H]1CP(C)C  8.7 ± 0.6

CCOC1C=CCC1  0.0
C/C=C\C=C\OCC  9.2 ± 0.3
C=C(/C=C\C)OCC  9.7 ± 0.3
C=C/C=C/COCC  15.2 ± 0.3
C=C[C@H]1C[C@@H]1OCC  24.4 ± 0.3

B1[C@H]2C[C@@H]12  0.0
B=CC=C  8.8 ± 0.3
BC1=CC1  21.9 ± 0.3
BC1C=C1  27.2 ± 0.3